Isomers, calculated energies in kcal/mol (gas phase, no zero-point energy; best shapes found)

CSC(C)C(=S)C(=O)F < CSC(C)OC(F)=C=S < C/[S+]=C(\C)O/C(F)=C/[S-] < C=[S+]C(C)O/C(F)=C/[S-]
0.0, 45.8 ± 0.6, 61.5 ± 2.1, 69.8 ± 2.1

CC[C@]1(F)CO[C@H](C)C1 < C/C=C/C(F)(CC)CO < CC[C@H]1OC[C@]1(F)CC
0.0, 10.9 ± 0.7, 19.4 ± 0.7

O=C(CNO)/N=C\O < O=C/N=C(\O)CNO < O=CNC1(O)CNO1
0.0, 0.3 ± 0.6, 10.1 ± 0.6

O=C/N=C1\NCCO1 < O/C=N\C1=NCCO1 < C/C=[NH+]\C([O-])=N/C=O < N=C1N=COCCO1 < O/C=N\[C@]12N[C@H]1CO2
0.0, 4.8 ± 0.6, 15.8 ± 0.6, 24.7 ± 0.6, 55.3 ± 0.6

CC(=O)CC(O)NC(C)=O < CC(=O)NC(O)/C=C(/C)O < CC(=O)N1[C@H](O)C[C@@]1(C)O < CC(=O)CC([OH2+])/N=C(/C)[O-]
0.0, 12.7 ± 0.7, 16.3 ± 0.7, 52.5 ± 0.7

OC1(S)CC=CCSC1 < C=CCCSCC(=O)S < CC1CCSC=C(S)O1 < C=CCCSCC(O)=S < C=CCCS/C=C(\O)S
0.0, 1.9 ± 0.6, 4.8 ± 0.6, 5.2 ± 0.6, 14.3 ± 0.6